Addition, calculated (electronic energies, gas phase; relative to separate molecules; closed-shell steps only; from a machine-learned potential)

reaction energy in kcal/mol
Br.O=[N+]([O-])C1=CCC1 → O=[N+]([O-])[C@H]1CC[C@@H]1Br: -26.4 ± 0.6
C1=CCC1.O=COO → OOCOC1C=CC1: 7.3 ± 0.3
C=CC1=CCC1.c1c[nH]cn1 → C/C=C1\CCC1c1cnc[nH]1: -27.7 ± 0.8
N#Cc1ccc(C2=CCC2)cc1.[SiH4] → [SiH3]N=C=C1C=CC(C2=CCC2)=CC1: 12.2 ± 0.9
C=C1CPC1C.O=C[SiH2]Cl → C=C1CP(OC[SiH2]Cl)C1C: -32.9 ± 0.7
C=[N+](C)[O-].CSC1=CCC1 → CSC1=CC(CN(C)O)C1: -21.6 ± 0.7
CSC1=CCC1.c1ccncc1 → CS[C@]1([C@H]2C=CC=CN2)C=CC1: 11.2 ± 0.8
CS.Clc1ccc(C2=CCC2)cc1 → SC[C@@]1(Cl)C=C[C@H](C2=CCC2)C=C1: 13.2 ± 0.9
C#CC1=CCC1.C=P → C#CC1(CP)C=CC1: -21.7 ± 0.6
C=C(C#N)C#N.C=C1[SiH2]C1F → C=C(C#N)C(=N)CC1=[SiH]C1F: 6.5 ± 0.8
Br.OCCC1=CCC1 → OCC[C@H]1CC[C@@H]1Br: -24.0 ± 0.6
CN(C)SC#N.COC(S)=C=S → COC(=S)C(=S)C(=N)SN(C)C: -33.0 ± 0.8
COC(=O)C1=CCC1.Cl → COC(=O)C1(Cl)CCC1: -19.5 ± 0.6
C1=CCC1.Nc1ccccc1 → N[C@]1([C@H]2C=CC2)C=CC=CC1: 12.4 ± 0.8
C=CO.CC(=O)C1=CCC1 → C=C(OCCO)C1=CCC1: -2.8 ± 0.4
C=CN(C)C.ClC1=CCC1 → C=CN(C)CC1(Cl)CCC1: -29.6 ± 0.7
C=P.CC(=O)C1=CCC1 → CPC1CC=C1C(C)=O: -30.5 ± 0.6
CNC.CS(=O)(=O)C1=CCC1 → C[NH+](C)C1CCC1=S(C)(=O)[O-]: 7.4 ± 0.8
CS.Clc1ccc(C2=CCC2)cc1 → CSC1(c2ccc(Cl)cc2)CCC1: -24.3 ± 0.9
C=CC=C.FC1=CCC1 → C=C[C@H](C)[C@H]1CC=C1F: -22.4 ± 0.6
Br.N#Cc1ccc(C2=CCC2)cc1 → N#CC1=CCC(Br)(C2=CCC2)C=C1: 16.1 ± 0.9
Fc1ccc(C2=CCC2)cc1.S → FC1=CC=C(C2=CCC2)C(S)C1: 10.0 ± 0.8
C=C(C)C1=CCC1.[SiH4] → CC(C)([SiH3])C1=CCC1: -24.7 ± 0.6
CCO.OC1=CCC1 → CCO[C@H]1CC[C@@H]1O: -18.6 ± 0.3
CC(=O)O.OB(O)C1=CCC1 → CC(=O)OC1(B(O)O)CCC1: -19.5 ± 0.8